Easiest reactions found, calculated (gas phase, electronic energies; relative to the pair in contact; products in contact; closed-shell steps only; ±2 kJ/mol)

{"reactant": "C#CCCN.[Br-]", "reactions_kj_mol": [{"product": "NCCBr.[C-]#C", "barrier": 288, "reaction_energy": 261, "type": "substitution at carbon"}]}

* * *

{"reactant": "NC[N+](=O)[O-].[CH2-]C#N", "reactions_kj_mol": [{"product": "C=N.CC#N.O=N[O-]", "barrier": 31, "reaction_energy": -74}, {"product": "N#CC[O-].NCN=O", "barrier": 90, "reaction_energy": -40, "type": "substitution at oxygen"}, {"product": "N#CCCN.O=N[O-]", "barrier": 90, "reaction_energy": -138, "type": "substitution at carbon"}]}

* * *

{"reactant": "O=C/C=C\\S.O=[N+]=O", "reactions_kj_mol": [{"product": "N#[O+].O=S=C/C=C\\O", "barrier": 79, "reaction_energy": -105}]}